Computed reactions, easiest found (gas phase, no zero-point energy; products apart; closed-shell steps only)

product, barrier, reaction energy (kcal/mol)

# C#CC(Br)CCCC
CCCCC=C=CBr	51 ± 2	0 ± 1  ([1,3] shift of a group)
Br.C#C/C=C/CCC	52 ± 1	16 ± 1  (loss of hydrogen bromide)
C=C=CBr.C=CCC	60 ± 1	26 ± 1
CCCCC1C=C1Br	63 ± 2	20 ± 1
C1CC[C-]2[Br+]C2CC1	80 ± 2	43 ± 1

# BrCCCC1CCC1
Br.C=CCC1CCC1	57 ± 1	21 ± 1  (loss of hydrogen bromide)